Calculated reactions (gas phase, electronic energies; closed-shell steps only)

Start: C=CC(N/C=C/C(F)F)N(C)C

| product | barrier (kcal/mol) | kind |
|---|---|---|
| C=C/C=N/C=C/C(F)F.CNC | 45.2 ± 0.8 | loss of dimethylamine |


Start: C=CCN/C=C\C=O

| product | barrier (kcal/mol) | kind |
|---|---|---|
| C=CC/N=C\C=C/O | 47.5 ± 0.6 | [1,5] hydrogen shift |
| C=CCC(C=N)C=O | 51.8 ± 0.6 | [3,3] sigmatropic shift |
| C[C@H]1CN=C[C@@H]1C=O | 82.7 ± 0.6 |  |


Start: C=CC(CN)N/C=C\SC

| product | barrier (kcal/mol) | kind |
|---|---|---|
| CSC(C=N)C/C=C\CN | 47.0 ± 0.8 | [3,3] sigmatropic shift |
| C.C=CC(CN)/N=C/C=S | 62.1 ± 0.7 | loss of methane |
| C=C[C@H]1CN[C@@H](CSC)N1 | 77.3 ± 0.7 |  |
| C=C[C@H]1CN[C@@H](SC)CN1 | 110.5 ± 0.7 |  |


Start: C=CCN/C=C\C(N)=O

| product | barrier (kcal/mol) | kind |
|---|---|---|
| C=CC/N=C/C=C(/N)O | 12.7 ± 0.6 | [1,5] hydrogen shift |
| NC1=C[C@H]2C[C@H](CN2)O1 | 55.2 ± 0.6 |  |
| C=CC/N=C/CC(=N)O | 64.7 ± 0.6 |  |


Start: C=CC(N/C=C/OC)c1ccc(Cl)cc1

| product | barrier (kcal/mol) | kind |
|---|---|---|
| CO[C@H]1C=N[C@@H](c2ccc(Cl)cc2)[C@H]1C | 70.3 ± 1.1 |  |


Start: C=CNC(C=C)[Si](C)(C)C

| product | barrier (kcal/mol) | kind |
|---|---|---|
| C/C=C/[Si](C)(C)C.C=C=N | 60.0 ± 0.7 |  |
| C=CC(/N=C/C)[Si](C)(C)C | 66.8 ± 0.7 |  |
| C=CNC1CCC[Si]1(C)C | 101.5 ± 0.7 |  |


Start: C=CCN/C=C/C=O

| product | barrier (kcal/mol) | kind |
|---|---|---|
| C=CCC(C=N)C=O | 45.1 ± 0.6 | [3,3] sigmatropic shift |
| C[C@H]1CN=C[C@H]1C=O | 73.6 ± 0.6 |  |
| C=CC=N.C=CC=O | 74.0 ± 0.6 |  |
| C=CC/N=C/C=C/O | 79.5 ± 0.7 | [1,5] hydrogen shift |


Start: C=CNC(C=C)[N+](=O)[O-]

| product | barrier (kcal/mol) | kind |
|---|---|---|
| C=C/C=N\C=C.O=NO | 25.8 ± 0.7 |  |
| C=C/C=N/C=C.O=NO | 27.5 ± 0.6 |  |
| C=CN/C=C/CON=O | 29.3 ± 0.6 | [2,3] sigmatropic shift |
| C=CNC(C=C)ON=O | 35.3 ± 0.6 | [1,2] shift of a group |
| C=CN/C=C\CON=O | 36.1 ± 0.6 | [2,3] sigmatropic shift |
| C=C=CNC=C.O=NO | 45.4 ± 0.7 |  |
| C=C[CH-]/[NH+]=C\CON=O | 48.5 ± 0.7 | [2,4] sigmatropic shift |


Start: C=CNC(C=C)P(C)C

| product | barrier (kcal/mol) | kind |
|---|---|---|
| CP(C)/C=C/CCC=N | 33.4 ± 0.6 | [3,3] sigmatropic shift |
| CP(C)/C=C\CCC=N | 42.3 ± 0.7 | [3,3] sigmatropic shift |
| C=C=CP(C)C.CC=N | 62.3 ± 0.6 |  |
| C=CC(/N=C/C)P(C)C | 64.7 ± 0.6 | [1,3] hydrogen shift |


Start: C=C[C@H](N/C=C/Br)[C@H]1CO1

| product | barrier (kcal/mol) | kind |
|---|---|---|
| N=C[C@@H](Br)C/C=C/[C@H]1CO1 | 41.6 ± 0.7 | [3,3] sigmatropic shift |
| C=C[C@H](/N=C/CBr)[C@H]1CO1 | 60.6 ± 0.7 | [1,3] hydrogen shift |
| C/C=C/C1CO1.N=C=CBr | 62.4 ± 0.7 |  |


Start: C=CC(S)N/C=C/C(C)=O

| product | barrier (kcal/mol) | kind |
|---|---|---|
| CC(=O)C(C=N)C/C=C/S | 38.6 ± 0.7 | [3,3] sigmatropic shift |
| C=C/C=N/C=C/C(C)=O.S | 41.5 ± 0.7 | loss of hydrogen sulfide |
| C=C.CC(=O)/C=C/NC=S | 54.7 ± 2.1 | loss of ethylene |
| CC(=O)[C@H]1C=N[C@H](S)CC1 | 67.4 ± 0.8 |  |
| CC(=O)[C@H]1C=N[C@@H](S)[C@H]1C | 74.2 ± 0.8 |  |


Start: C=CC(N/C=C/NC(C)=O)C(=O)OC

| product | barrier (kcal/mol) | kind |
|---|---|---|
| C/C=C/C(=O)OC.CC(=O)NC=C=N | 62.6 ± 1.0 |  |
| C=CC(NC/C=N/C(C)=O)C(=O)OC | 78.0 ± 1.0 | [1,3] hydrogen shift |